Calculated reaction path (electronic energies, gas phase; ±0.7 kcal/mol)

C[C@H](N)[C@H]1OC(O)=CC1=O → C[C@H](N)[C@@H]1O/C1=C/C(=O)O ([1,5] shift of a group)

Reactant (Å):
C 0.98 1.07 1.05
C -0.51 0.92 0.85
N -1.15 0.62 2.12
C -0.84 -0.22 -0.12
O -0.58 0.25 -1.47
C 0.29 -0.59 -2.02
O 0.60 -0.23 -3.26
C 0.70 -1.63 -1.26
C 0.02 -1.49 0.01
O 0.07 -2.20 1.00
H 1.39 0.20 1.57
H 1.50 1.20 0.10
H 1.19 1.96 1.66
H -0.89 1.82 0.37
H -0.79 1.23 2.84
H -2.15 0.78 2.07
H -1.90 -0.47 -0.07
H 1.23 -0.87 -3.61
H 1.40 -2.40 -1.53

Transition state (Å), 40 kcal/mol above it:
C 1.04 0.84 1.35
C -0.44 0.77 1.02
N -1.23 0.75 2.26
C -0.81 -0.42 0.19
O -0.68 0.46 -1.82
C 0.15 -0.33 -2.27
O 0.55 -0.15 -3.54
C 0.68 -1.43 -1.51
C 0.13 -1.41 -0.26
O 0.11 -2.04 0.84
H 1.32 -0.01 1.96
H 1.63 0.84 0.44
H 1.25 1.76 1.89
H -0.70 1.61 0.36
H -0.96 1.54 2.83
H -2.22 0.86 2.06
H -1.85 -0.70 0.14
H 1.20 -0.83 -3.76
H 1.38 -2.15 -1.88

Product (Å), at 25 kcal/mol:
C 0.99 0.78 1.51
C -0.50 0.65 1.23
N -1.23 0.61 2.50
C -0.83 -0.59 0.45
O -0.50 0.79 -2.44
C 0.24 -0.12 -2.68
O 0.80 -0.23 -3.91
C 0.61 -1.18 -1.72
C 0.04 -1.15 -0.53
O 0.04 -1.80 0.63
H 1.32 -0.04 2.15
H 1.56 0.77 0.59
H 1.18 1.72 2.02
H -0.81 1.48 0.59
H -0.95 1.38 3.08
H -2.23 0.71 2.34
H -1.88 -0.86 0.41
H 1.36 -1.00 -3.95
H 1.32 -1.95 -1.97

Bond lengths, start to saddle to product (Å; atoms in order): C4-O5 1.45, 2.20, 3.22; C4-O10 2.44, 1.97, 1.51


CCO/C(=C\C#N)NC → CC[OH+]/C([CH-]C#N)=N/C ([1,3] hydrogen shift)

Reactant (Å):
C 2.97 -0.32 -0.61
C 1.56 0.15 -0.83
O 0.78 -0.34 0.28
C -0.54 -0.05 0.29
C -1.08 1.19 0.16
C -0.30 2.37 0.09
N 0.32 3.34 0.03
N -1.28 -1.17 0.48
C -2.66 -1.12 0.88
H 3.60 0.01 -1.44
H 3.37 0.09 0.31
H 3.02 -1.41 -0.56
H 1.13 -0.26 -1.75
H 1.52 1.23 -0.88
H -2.15 1.30 0.17
H -0.74 -1.99 0.69
H -3.28 -0.72 0.08
H -2.80 -0.50 1.77
H -3.00 -2.13 1.09

Transition state (Å), 54 kcal/mol above it:
C 2.80 -0.54 -0.68
C 1.42 0.04 -0.82
O 0.70 -0.20 0.43
C -0.72 0.15 0.43
C -1.12 1.45 0.36
C -0.17 2.50 0.34
N 0.63 3.34 0.30
N -1.22 -1.05 0.51
C -2.64 -1.25 0.72
H 3.36 -0.36 -1.59
H 3.33 -0.07 0.15
H 2.76 -1.62 -0.51
H 0.85 -0.41 -1.62
H 1.45 1.12 -0.95
H -2.17 1.68 0.33
H 0.21 -1.23 0.52
H -3.22 -0.87 -0.13
H -2.98 -0.74 1.62
H -2.84 -2.31 0.82

Product (Å), at 49 kcal/mol:
C 2.81 -0.51 -0.74
C 1.42 0.05 -0.84
O 0.74 -0.21 0.45
C -0.77 0.02 0.46
C -1.12 1.35 0.39
C -0.17 2.38 0.42
N 0.66 3.19 0.42
N -1.29 -1.14 0.54
C -2.74 -1.16 0.70
H 3.34 -0.30 -1.67
H 3.36 -0.04 0.08
H 2.80 -1.59 -0.59
H 0.82 -0.42 -1.61
H 1.40 1.13 -0.94
H -2.17 1.58 0.32
H 0.70 -1.18 0.62
H -3.24 -0.74 -0.18
H -3.05 -0.59 1.57
H -3.07 -2.19 0.82

Changing bonds at start, saddle and product (Å; atoms numbered as listed): N8-H16 1.00, 1.45, 2.00; O3-H16 2.28, 1.14, 0.98